Lowest calculated barriers found (gas phase, electronic energies; reactants and products apart)

CP(C)C1=CC1.[SiH4]

| product | barrier (kJ/mol) | reaction energy (kJ/mol) |
|---|---|---|
| CP(C)C1([SiH3])CC1 | 169 ± 2 | -230 ± 2 |
| CP(C)[C@@H]1C[C@H]1[SiH3] | 175 ± 2 | -229 ± 2 |
| CP(C)C1=C([SiH3])C1.[H][H] | 296 ± 2 | -10 ± 2 |
| CP(C[SiH3])C1=CC1.[H][H] | 326 ± 2 | 19 ± 2 |

OCC1=CC1.[SiH4]

| product | barrier (kJ/mol) | reaction energy (kJ/mol) |
|---|---|---|
| OC[C@@H]1C[C@H]1[SiH3] | 167 ± 2 | -239 ± 2 |
| OCC1=C([SiH3])C1.[H][H] | 298 ± 2 | -9 ± 2 |

COc1ccc(C2=CC2)cc1.[SiH4]

| product | barrier (kJ/mol) | reaction energy (kJ/mol) |
|---|---|---|
| COC1=CC([SiH3])C(=C2CC2)C=C1 | 161 ± 9 | -59 ± 4 |
| COc1ccc([C@@H]2C[C@H]2[SiH3])cc1 | 170 ± 4 | -218 ± 4 |
| COc1ccc(C2([SiH3])CC2)cc1 | 182 ± 4 | -218 ± 4 |
| COC1=CC/C(=C2\CC2[SiH3])C=C1 | 239 ± 4 | -62 ± 4 |

CC(=O)CC1=CC1.[SiH4]

| product | barrier (kJ/mol) | reaction energy (kJ/mol) |
|---|---|---|
| CC(CC1=CC1)O[SiH3] | 145 ± 2 | -162 ± 2 |
| CC(=O)C[C@@H]1C[C@H]1[SiH3] | 175 ± 3 | -236 ± 2 |

O=C(O)C1=CC1.[SiH4]

| product | barrier (kJ/mol) | reaction energy (kJ/mol) |
|---|---|---|
| OC(O[SiH3])=C1CC1 | 122 ± 2 | -180 ± 2 |
| O=C(O)[C@@H]1C[C@H]1[SiH3] | 167 ± 2 | -260 ± 2 |
| OC(O[SiH3])C1=CC1 | 174 ± 2 | -102 ± 2 |

O=[N+]([O-])C1=CC1.[SiH4]

| product | barrier (kJ/mol) | reaction energy (kJ/mol) |
|---|---|---|
| [O-][N+](O[SiH3])=C1CC1 | 110 ± 2 | -240 ± 2 |
| O=[N+]([O-])C1([SiH3])CC1 | 121 ± 2 | -288 ± 2 |
| [O-]/[N+](O)=C1\CC1[SiH3] | 169 ± 2 | -158 ± 2 |